Easiest reactions found, calculated (gas phase, electronic energies; reactants and products apart; closed-shell steps only)

CC(CCl)C1(CCCCl)CC1
* C=C(C)C1(CCCCl)CC1.Cl, ΔE +59 ± 3 kJ/mol; activation energy 252 ± 3 kJ/mol  (loss of hydrogen chloride)
* CC(CCl)C1=CCCCC1.Cl, ΔE -47 ± 3 kJ/mol; activation energy 321 ± 3 kJ/mol  (loss of hydrogen chloride)
* CC[C@@]1(CCCCl)C[C@H]1CCl, ΔE -8 ± 3 kJ/mol; activation energy 355 ± 9 kJ/mol
* C.Cl/C=C/C1(CCCCl)CC1, ΔE +80 ± 3 kJ/mol; activation energy 385 ± 9 kJ/mol  (loss of methane)

C/C=C1/NCC(=O)N1
* C/C=C1\N=C(O)CN1, ΔE +45 ± 2 kJ/mol; activation energy 222 ± 2 kJ/mol  ([1,3] hydrogen shift)
* CCC1=NCC(=O)N1, ΔE -47 ± 2 kJ/mol; activation energy 263 ± 2 kJ/mol  ([1,3] hydrogen shift)
* C/C=C1\N=C([O-])C[NH2+]1, ΔE +135 ± 2 kJ/mol; activation energy 310 ± 2 kJ/mol  (hydrogen shift)
* CCc1[nH]cc([O-])[nH+]1, ΔE +32 ± 2 kJ/mol; activation energy 319 ± 2 kJ/mol  ([1,4] hydrogen shift)
* C/C=C1\NC2(O)CN12, ΔE +247 ± 2 kJ/mol; activation energy 443 ± 2 kJ/mol

CCS/C(C)=C(/C)N
* CC.CC(=N)C(C)=S, ΔE +71 ± 2 kJ/mol; activation energy 263 ± 9 kJ/mol  (loss of ethane)
* CCC(C)(S)C(C)=N, ΔE -2 ± 2 kJ/mol; activation energy 264 ± 2 kJ/mol
* C/C(N)=C(\C)S.C=C, ΔE +110 ± 2 kJ/mol; activation energy 312 ± 9 kJ/mol  (loss of ethylene)
* CCSC(C)C(C)=N, ΔE 0 ± 2 kJ/mol; activation energy 322 ± 2 kJ/mol

N#CCN.ONCF
* N=C(CN)N(O)CF, ΔE -50 ± 2 kJ/mol; activation energy 225 ± 2 kJ/mol  (addition)

C#CCC(C)(Br)CCC
* Br.C#CCC(=C)CCC, ΔE +98 ± 3 kJ/mol; activation energy 205 ± 3 kJ/mol  (loss of hydrogen bromide)
* Br.C#CC/C(C)=C/CC, ΔE +94 ± 3 kJ/mol; activation energy 208 ± 3 kJ/mol  (loss of hydrogen bromide)
* C=C(Br)CCC.C=C=C, ΔE +112 ± 3 kJ/mol; activation energy 272 ± 3 kJ/mol

CCP(F)C(N)(N)N
* CCPF.N=C(N)N, ΔE +33 ± 2 kJ/mol; activation energy 192 ± 2 kJ/mol
* CCP(F)C(=N)N.N, ΔE +17 ± 2 kJ/mol; activation energy 240 ± 2 kJ/mol  (loss of ammonia)
* C/C=P/C(N)(N)N.F, ΔE +164 ± 2 kJ/mol; activation energy 275 ± 2 kJ/mol  (loss of hydrogen fluoride)
* C/C=P\C(N)(N)N.F, ΔE +173 ± 2 kJ/mol; activation energy 283 ± 2 kJ/mol  (loss of hydrogen fluoride)
* CC.NC1(N)NP1F, ΔE +77 ± 2 kJ/mol; activation energy 352 ± 2 kJ/mol  (loss of ethane)